Isomers by computed energy, kcal/mol (electronic energies, gas phase; best shapes found; from a machine-learned potential)

C=C1C=C=CC1=N  0.0
C=C=C=C=C[C]N  21.6 ± 2.1
C=C1C#CC=C1N  21.8 ± 2.1
CC1=C=C=CC1=N  25.6 ± 2.1

---

C/N=C/C1(N)OC=C(C)O1  0.0
CNC1=C(N)OC=C(C)O1  7.5 ± 0.7
CNC(=C=N)O/C(C)=C\O  34.2 ± 0.7

---

CC(=O)C1(C(C)(C)C)CS1  0.0
C=C(C)CC(CS)C(C)=O  5.1 ± 0.7
CC(=O)C1(CS)CC1(C)C  7.7 ± 0.7
C=C(C)C/C(CS)=C(\C)O  13.5 ± 0.7
CC1(C)C[C@]12CS[C@]2(C)O  16.1 ± 0.7
C[C@H]1OSC[C@]12CC2(C)C  24.7 ± 0.7

---

CC1=C(O)CCC1=O  0.0
CC1C(=O)CCC1=O  2.0 ± 0.3
CC1C(=O)CC=C1O  10.9 ± 0.3
CCC(=O)C(C)=C=O  15.4 ± 0.3
O=C1CC[C@]2(O)C[C@H]12  21.1 ± 0.3
C=CC(=O)CCC=O  23.4 ± 0.3
C/C=C(\O)CC=C=O  33.6 ± 0.3